Computed reactions, easiest found (gas phase, no zero-point energy; relative to separate molecules; from a machine-learned potential, ±4 kJ/mol)

reactant: C/C(Br)=C(/N)F.C=C(N)C(C)F
product: C[C@@H](F)C(=N)C[C@](N)(F)[C@@H](C)Br
barrier: 165 kJ/mol
reaction energy: -124 kJ/mol